Calculated reaction energies (gas phase, electronic energies; reactants and products apart; closed-shell steps only; machine-learned potential, ±2 kJ/mol)

reaction, reaction energy (kJ/mol)
C[C@H](O)[C@H](C)C#CN>>CC=C=CN.CC=O  59
C[C@H](O)[C@H](C)C#CN>>C/C=C/[C]N.CC=O  129
C[C@H](O)[C@H](C)C#CN>>C=CC(C)C#CN.O  74
C[C@H](O)[C@H](C)C#CN>>C[C@H](O)[C@H](C)C=C=N  -45
C[C@H](O)[C@H](C)C#CN>>CC=O.CCC#CN  68
C[C@H](O)[C@H](C)C#CN>>C.CC(C#CN)C=O  57
C/C=C(\[SiH3])S.CCSC(Cl)Cl>>CC[C@]([SiH3])(S)[C@@H](C)SC(Cl)Cl  -84
C/C=C(\[SiH3])S.CCSC(Cl)Cl>>C[C@H]([C@@H]([SiH3])S)[C@@H](C)SC(Cl)Cl  -88
C/C=C(\[SiH3])S.CCSC(Cl)Cl>>C[C@H](CCSC(Cl)Cl)[C@H]([SiH3])S  -83
C=C[C@]1(C)[C@H](C)[C@H]1Br>>C=CC(Br)/C(C)=C\C  -33
C=C[C@]1(C)[C@H](C)[C@H]1Br>>C=C/C(C)=C/C(C)Br  -56
C=C[C@]1(C)[C@H](C)[C@H]1Br>>C=CC(Br)/C(C)=C/C  -36
C=C[C@]1(C)[C@H](C)[C@H]1Br>>C=CC(C)/C(C)=C/Br  -27
C=C[C@]1(C)[C@H](C)[C@H]1Br>>C=CC(C)(C=C)CBr  -18
CO/C=N/C(C)=C(/N)F>>CO/C=N/C(C)=C=N.F  93
CO/C=N/C(C)=C(/N)F>>CO/C=N/C(C)C(=N)F  -39